Computed reactions, easiest found (gas phase, electronic energies; products apart; closed-shell steps only; from a machine-learned potential)

Reactions of COC(=O)[C@@H]1O[C@H]1Oc1ccccc1
- COC(=O)CC(=O)Oc1ccccc1: activation energy 59.9 ± 2.1 kcal/mol, ΔE -38.3 ± 0.6 kcal/mol
- COC(=O)C(C=O)Oc1ccccc1: activation energy 69.2 ± 0.6 kcal/mol, ΔE -13.2 ± 0.6 kcal/mol
- CO/C(O)=C1\OC1Oc1ccccc1: activation energy 79.2 ± 0.6 kcal/mol, ΔE +40.2 ± 0.6 kcal/mol
- CO/C(O)=C/C(=O)Oc1ccccc1: activation energy 81.0 ± 2.1 kcal/mol, ΔE -29.4 ± 0.6 kcal/mol
Reactions of CC(=O)C[C@@H]1O[C@H]1C(N)=O
- CC(=O)C[C@@H]1O[C@H]1C(=N)O: activation energy 48.8 ± 0.7 kcal/mol, ΔE +13.1 ± 0.7 kcal/mol
- CC(=O)CCC(=O)C(N)=O: activation energy 53.7 ± 2.1 kcal/mol, ΔE -24.8 ± 0.7 kcal/mol
- C/C(O)=C/[C@@H]1O[C@H]1C(N)=O: activation energy 67.7 ± 0.7 kcal/mol, ΔE +5.9 ± 0.7 kcal/mol
- CC(=O)CC1O/C1=C(\N)O: activation energy 69.0 ± 0.7 kcal/mol, ΔE +36.5 ± 0.7 kcal/mol
- C=C(O)C[C@@H]1O[C@H]1C(N)=O: activation energy 69.3 ± 0.7 kcal/mol, ΔE +10.4 ± 0.7 kcal/mol
Reactions of CO[C@@H]1O[C@H]1C(=O)O
- COC(=O)CC(=O)O: activation energy 57.3 ± 2.0 kcal/mol, ΔE -43.5 ± 0.3 kcal/mol
- COC(C=O)C(=O)O: activation energy 72.7 ± 0.3 kcal/mol, ΔE -13.6 ± 0.3 kcal/mol
- COC1CO1.O=C=O: activation energy 77.5 ± 0.3 kcal/mol, ΔE -5.6 ± 0.3 kcal/mol
- COC1OC1=C(O)O: activation energy 77.7 ± 0.3 kcal/mol, ΔE +39.2 ± 0.3 kcal/mol
- COC1OC1=C=O.O: activation energy 84.3 ± 0.3 kcal/mol, ΔE +59.0 ± 0.3 kcal/mol
Reactions of CS[C@@H]1O[C@@H]1C1CCC1
- CSCC(=O)C1CCC1: activation energy 50.2 ± 2.1 kcal/mol, ΔE -26.4 ± 0.6 kcal/mol
- CSC(=O)CC1CCC1: activation energy 61.2 ± 2.1 kcal/mol, ΔE -34.1 ± 0.6 kcal/mol
Reactions of Cc1ccc([C@@H]2O[C@H]2[C@@H]2CO2)cc1
- Cc1ccc([C@@H]2O[C@H]2CC=O)cc1: activation energy 57.0 ± 2.1 kcal/mol, ΔE -22.3 ± 0.5 kcal/mol
- Cc1ccc(C(=O)CC2CO2)cc1: activation energy 62.5 ± 2.2 kcal/mol, ΔE -26.5 ± 0.5 kcal/mol
- CC(=O)[C@@H]1O[C@H]1c1ccc(C)cc1: activation energy 62.8 ± 2.1 kcal/mol, ΔE -28.9 ± 0.5 kcal/mol
- CC1=CC/C(=C\C(=O)C2CO2)C=C1: activation energy 67.0 ± 0.5 kcal/mol, ΔE +1.0 ± 0.5 kcal/mol
- Cc1ccc(C2O/C2=C\CO)cc1: activation energy 76.7 ± 0.5 kcal/mol, ΔE -4.7 ± 0.5 kcal/mol
Reactions of C=C[C@@H]1O[C@H]1NC(C)=O
- C=CC(C=O)OC(C)=N: activation energy 33.9 ± 0.6 kcal/mol, ΔE -2.8 ± 0.6 kcal/mol
- C=C[C@@H]1O[C@H]1/N=C(\C)O: activation energy 43.0 ± 0.6 kcal/mol, ΔE +9.4 ± 0.6 kcal/mol
- C=CC(C=N)OC(C)=O: activation energy 43.6 ± 0.6 kcal/mol, ΔE -10.7 ± 0.6 kcal/mol
- C=CC=O.[CH]NC(C)=O: activation energy 50.8 ± 0.6 kcal/mol, ΔE +49.1 ± 0.7 kcal/mol
- C/C=C\C(=O)NC(C)=O: activation energy 50.8 ± 0.7 kcal/mol, ΔE -35.9 ± 0.6 kcal/mol
- C=C[C@@H]1O[C@H]1NC(=C)O: activation energy 67.3 ± 0.6 kcal/mol, ΔE +21.8 ± 0.6 kcal/mol
- C.C=C[C@@H]1O[C@H]1N=C=O: activation energy 85.6 ± 0.6 kcal/mol, ΔE +15.3 ± 0.6 kcal/mol